Easiest computed reactions found for CC(=O)OC[Si](C)(C)Cl, by partner (electronic energies, gas phase; relative to separate molecules; ±4 kJ/mol)

| partner | products | barrier (kJ/mol) | reaction energy (kJ/mol) |
|---|---|---|---|
| hydroxyborane | CC(OBO)OC[Si](C)(C)Cl | 75 | -134 |
| vinyl alcohol | CC(O)(CC=O)OC[Si](C)(C)Cl | 108 | -19 |
| formic acid | CC(O)(OC=O)OC[Si](C)(C)Cl | 137 | 19 |
| hydroxylamine | CC(O)(ON)OC[Si](C)(C)Cl | 163 | -3 |
| 1,3-butadiene | CC1(OC[Si](C)(C)Cl)CC=CCO1 | 178 | -28 |
| methyl vinyl ether | C=C(OC[Si](C)(C)Cl)OC(C)OC | 191 | 47 |